[R]CC(=O)OC (loss of formaldehyde): computed barriers for 6 substituents R (gas phase, electronic energies; products apart; closed-shell steps only; lowest routes found)

R = phenyl: COC(=O)Cc1ccccc1 → C=O.O=CCc1ccccc1

| R | barrier (kJ/mol) | reaction energy (kJ/mol) |
|---|---|---|
| acetamido | 334 ± 3 | 148 ± 3 |
| cyclopropyl | 336 ± 1 | 150 ± 1 |
| phenyl | 337 ± 2 | 148 ± 2 |
| H | 341 ± 1 | 150 ± 1 |
| difluoromethyl | 345 ± 2 | 153 ± 2 |
| propynyl | 345 ± 1 | 144 ± 1 |